Computed reactions and their energies (gas phase, electronic energies; reactants and products apart; closed-shell steps only; machine-learned potential, ±0.6 kcal/mol)

CS[C@@](N)(F)[C@@H](C)CF
→ CSC(=N)C(C)CF.F: reaction energy 7.3 kcal/mol  (loss of hydrogen fluoride)
→ CC(CF)C(=N)F.CS: reaction energy 12.4 kcal/mol  (loss of methanethiol)
→ CS/C(F)=C(/C)CF.N: reaction energy 20.1 kcal/mol  (loss of ammonia)
→ CS[C@@H](C)[C@@](N)(F)CF: reaction energy -2.6 kcal/mol
→ CCCF.CSC(=N)F: reaction energy 13.9 kcal/mol
C=C(N)C1=NCOC1
→ C=NC(C=O)C(=C)N: reaction energy 13.3 kcal/mol
→ CC(=N)C1=NCOC1: reaction energy -1.7 kcal/mol  ([1,3] hydrogen shift)
→ C=C(N)[C-]1COC=[NH+]1: reaction energy 40.4 kcal/mol  ([1,2] hydrogen shift)
→ C/C(N)=C1/COC=N1: reaction energy -6.2 kcal/mol  ([1,5] hydrogen shift)
→ C=N/C(=C\O)C(=C)N: reaction energy 12.6 kcal/mol
→ C/C(N)=C1\COC=N1: reaction energy -7.4 kcal/mol  ([1,5] hydrogen shift)
C/C(N)=C/NO.N=C=C1CC1=O
→ CC(=N)CNO.N#CC1=C(O)C1: reaction energy -11.1 kcal/mol
→ CC(=N)[C@@H](NO)[C@@]1(O)CC1=C=N: reaction energy -26.6 kcal/mol  (addition)
→ C/C(=C/NO)NC1(O)CC1=C=N: reaction energy -17.1 kcal/mol  (addition)
CN(CO)C(N)N
→ C=O.CNC(N)N: reaction energy 19.6 kcal/mol  (loss of formaldehyde)
→ C=NC.N=CN.O: reaction energy 22.6 kcal/mol
→ CNCO.N=CN: reaction energy 11.7 kcal/mol
→ CN(C=N)CO.N: reaction energy 3.6 kcal/mol  (loss of ammonia)
CC1OCCC(=O)C1=S
→ C[C@@H]1OCC[C@@]12SC2=O: reaction energy -0.2 kcal/mol
→ C/C=C(/S)C(=O)CC=O: reaction energy 0.4 kcal/mol
→ CC1=C(S)C(=O)CCO1: reaction energy -15.5 kcal/mol  ([1,3] hydrogen shift)
→ C=COCCC(O)=C=S: reaction energy 34.6 kcal/mol
→ C=CC(=O)C(=S)C(C)O: reaction energy 6.2 kcal/mol
→ C=CC(=S)C(=O)CCO: reaction energy 6.8 kcal/mol
C/C(N)=C(/C)PCO
→ C=O.CC(=P)C(C)N: reaction energy 26.0 kcal/mol  (loss of formaldehyde)
→ C[C@@H]1PCO[C@@]1(C)N: reaction energy -11.7 kcal/mol
→ C=P/C(C)=C(\C)N.O: reaction energy 6.1 kcal/mol  (loss of water)
→ C/C(=P\CO)C(C)N: reaction energy 8.3 kcal/mol  ([1,3] hydrogen shift)
→ C/C(N)=C(/C)P.C=O: reaction energy 19.9 kcal/mol  (loss of formaldehyde)
C=COP(C)CCl
→ CP(CCl)CC=O: reaction energy -2.6 kcal/mol  ([1,3] shift of a group)
→ C/P=C/Cl.CC=O: reaction energy 27.0 kcal/mol  (loss of acetaldehyde)
→ C/P=C\Cl.CC=O: reaction energy 24.5 kcal/mol  (loss of acetaldehyde)
→ C=PCCl.CC=O: reaction energy 28.8 kcal/mol  (loss of acetaldehyde)
→ C=CO.C=PCCl: reaction energy 38.1 kcal/mol
→ C/P=C/Cl.C=CO: reaction energy 36.2 kcal/mol
C#C[C@@H]1CC[C@@H](N)SC1
→ C#CC(CS)CCC=N: reaction energy 17.5 kcal/mol
→ C#CC(CS)C/C=C/N: reaction energy 19.7 kcal/mol
→ C=C1[C@H]2CS[C@H](N)C[C@@H]12: reaction energy 8.2 kcal/mol